Computed reactions and their energies (gas phase, electronic energies; reactants and products apart; closed-shell steps only; machine-learned potential)

{
 "reactant": "CN1N[C@@H](N)SS[C@H]1O",
 "reactions_kj_mol": [
  {
   "product": "CN(C=O)NC(N)SS",
   "reaction_energy": -39,
   "error": 3
  },
  {
   "product": "CNNC(N)SSC=O",
   "reaction_energy": 17,
   "error": 3
  },
  {
   "product": "CN1[N-][C@@H]([NH3+])SS[C@H]1O",
   "reaction_energy": 187,
   "error": 3,
   "type": "[1,3] hydrogen shift"
  },
  {
   "product": "CN(N)C(O)SSC=N",
   "reaction_energy": 28,
   "error": 3
  }
 ]
}

* * *

{
 "reactant": "CC(=S)C1=CN1.N#C/C=N/O",
 "reactions_kj_mol": [
  {
   "product": "CC1=C2N[C@@H]2N(O)[C@H](C#N)S1",
   "reaction_energy": -157,
   "error": 3,
   "type": "[4+2] cycloaddition"
  },
  {
   "product": "C=C(SC(=N)/C=N/O)C1=CN1",
   "reaction_energy": -42,
   "error": 3,
   "type": "addition"
  },
  {
   "product": "C/C([S-])=C1/C[NH+]1/C(C#N)=N\\O",
   "reaction_energy": -62,
   "error": 3,
   "type": "addition"
  }
 ]
}

* * *

{
 "reactant": "CC(=O)[C@@]12C[C@@H]1OCO2",
 "reactions_kj_mol": [
  {
   "product": "C=C1OCO/C1=C(\\C)O",
   "reaction_energy": -17,
   "error": 2
  },
  {
   "product": "C=C(O)[C@@]12C[C@@H]1OCO2",
   "reaction_energy": 54,
   "error": 2,
   "type": "[1,3] hydrogen shift"
  },
  {
   "product": "C/C(O)=C1\\CC1OC=O",
   "reaction_energy": -12,
   "error": 2
  },
  {
   "product": "CC(=O)C1(OCO)C=C1",
   "reaction_energy": 114,
   "error": 2
  },
  {
   "product": "CC(=O)C1=CC1OCO",
   "reaction_energy": 107,
   "error": 2
  }
 ]
}

* * *

{
 "reactant": "CSN1CNC1=O",
 "reactions_kj_mol": [
  {
   "product": "C=[NH+]/C([O-])=N/SC",
   "reaction_energy": 103,
   "error": 2,
   "type": "ring opening"
  },
  {
   "product": "C=NSC.N=C=O",
   "reaction_energy": 39,
   "error": 2,
   "type": "retro-[2+2] cycloaddition"
  },
  {
   "product": "C=S.O=C1NCN1",
   "reaction_energy": 80,
   "error": 2
  },
  {
   "product": "CSN1CN=C1O",
   "reaction_energy": 84,
   "error": 2,
   "type": "[1,3] hydrogen shift"
  },
  {
   "product": "CSNCN=C=O",
   "reaction_energy": -13,
   "error": 2
  }
 ]
}

* * *

{
 "reactant": "CC=C=C(C)C(C)(C)F",
 "reactions_kj_mol": [
  {
   "product": "C=C(C)C(C)=C=CC.F",
   "reaction_energy": 57,
   "error": 3,
   "type": "loss of hydrogen fluoride"
  },
  {
   "product": "C/C=C(\\F)C(C)=C(C)C",
   "reaction_energy": -37,
   "error": 3,
   "type": "[1,3] shift of a group"
  },
  {
   "product": "CC#CC(C)=C(C)C.F",
   "reaction_energy": 50,
   "error": 3,
   "type": "loss of hydrogen fluoride"
  },
  {
   "product": "C=C(C)F.CC#CCC",
   "reaction_energy": 107,
   "error": 3
  }
 ]
}

* * *

{
 "reactant": "NSCN(CO)CC[SiH3]",
 "reactions_kj_mol": [
  {
   "product": "C=O.NSCNCC[SiH3]",
   "reaction_energy": 85,
   "error": 3,
   "type": "loss of formaldehyde"
  },
  {
   "product": "OCN(CC[SiH3])C[NH2+][S-]",
   "reaction_energy": 66,
   "error": 3,
   "type": "[1,2] shift of a group"
  },
  {
   "product": "C=C.NSCN([SiH3])CO",
   "reaction_energy": 44,
   "error": 3,
   "type": "loss of ethylene"
  }
 ]
}

* * *

{
 "reactant": "CPOC(C)(C)SC=O",
 "reactions_kj_mol": [
  {
   "product": "C=C(C)OPC.OC=S",
   "reaction_energy": 95,
   "error": 3
  },
  {
   "product": "CC(C)=O.CPOC=S",
   "reaction_energy": 49,
   "error": 3,
   "type": "loss of acetone"
  },
  {
   "product": "C=O.CP1OC(C)(C)S1",
   "reaction_energy": 44,
   "error": 3,
   "type": "loss of formaldehyde"
  },
  {
   "product": "C=C(C)SC=O.CPO",
   "reaction_energy": 66,
   "error": 3
  },
  {
   "product": "CP1OC(C)(C)SC1O",
   "reaction_energy": -50,
   "error": 3
  }
 ]
}

* * *

{
 "reactant": "C=C1CC1(SC)SC",
 "reactions_kj_mol": [
  {
   "product": "C=S.CSC1=C(C)C1",
   "reaction_energy": 155,
   "error": 2
  },
  {
   "product": "C#CCC(SC)SC",
   "reaction_energy": -6,
   "error": 2
  },
  {
   "product": "C.C#CCC(=S)SC",
   "reaction_energy": 25,
   "error": 2,
   "type": "loss of methane"
  }
 ]
}